Calculated reactions, lowest barriers found (gas phase, no zero-point energy; products apart; ±0.6 kcal/mol)

Reactant: NC1=C=C(S)C(O)CC1
Product: NC1=CC(=S)C(O)CC1
Barrier: 15.7 kcal/mol
Reaction energy: -51.1 kcal/mol

Reactant: NC1=C=C(S)C(O)CC1
Product: N=C1C=C(S)C(O)CC1
Barrier: 26.2 kcal/mol
Reaction energy: -40.7 kcal/mol

Reactant: NC1=C=C(S)C(O)CC1
Product: N[C@@]12C=C(S)[C@@H](CC1)O2
Barrier: 59.6 kcal/mol
Reaction energy: -33.8 kcal/mol

Reactant: NC1=C=C(S)C(O)CC1
Product: NC1=C=C(S)C=CC1.O
Barrier: 68.0 kcal/mol
Reaction energy: 11.1 kcal/mol


Reactant: C/C(=C/F)CCl
Product: C=C(C)C(F)Cl
Barrier: 53.3 kcal/mol
Reaction energy: -1.2 kcal/mol

Reactant: C/C(=C/F)CCl
Product: C=C(CF)CCl
Barrier: 79.0 kcal/mol
Reaction energy: 2.1 kcal/mol

Reactant: C/C(=C/F)CCl
Product: C/C=C(/F)CCl
Barrier: 116.9 kcal/mol
Reaction energy: 0.5 kcal/mol


Reactant: C=C(C)S/N=C/CC
Product: CC(C)=S.CCC#N
Barrier: 35.1 kcal/mol
Reaction energy: -8.8 kcal/mol


Reactant: CC(=O)C1(C)CSNS1
Product: C=C(C)C(C)=O.S=[NH+][S-]
Barrier: 35.9 kcal/mol
Reaction energy: 36.7 kcal/mol

Reactant: CC(=O)C1(C)CSNS1
Product: C[C@@H]1OS[C@@]1(C)C=S=N
Barrier: 80.8 kcal/mol
Reaction energy: 49.6 kcal/mol